[R]C1CO1 with fluoride: calculated barriers for 12 substituents R (gas phase, electronic energies; relative to the pair in contact; lowest routes found; ±0.6 kcal/mol)

R = allyl: C=CCC1CO1.[F-] → C=CCC([O-])CF

R,barrier / kcal/mol,reaction energy / kcal/mol
methoxy,8,-20
isopropenyl,9,-7
trifluoromethyl,9,-15
methylsulfinyl,11,-16
ethyl,11,-7
tert-butyl,11,-5
cyclobutyl,11,-8
4-cyanophenyl,12,-9
2-thienyl,12,-10
4-aminophenyl,13,-6
allyl,13,-8
2-oxopropyl,13,-10